Computed reactions, easiest found (electronic energies, gas phase; reactants and products apart; closed-shell steps only; ±0.02 eV)

reaction, reaction energy, barrier (eV)
C1O[SiH2]1.O=C=NNCBr >> O=C1CO[SiH2]N1NCBr  -3.35  0.13
C1O[SiH2]1.O=C=NNCBr >> O=CN(NCBr)[SiH]1CO1  -1.92  0.49
C[C@]1(Br)C[Si@H](P)C1 >> C=C(C)C[SiH](P)Br  -1.24  1.75
C[C@]1(Br)C[Si@H](P)C1 >> CC(C)(Br)C[SiH]=P  +0.27  2.46
C[C@@H]1CCO[C@H](C)N1 >> C/C=N/C(C)CCO  +0.43  2.66
C[C@@H]1CCO[C@H](C)N1 >> C.CC1CCOC=N1  +0.51  4.04
C[C@@H]1CCO[C@H](C)N1 >> C/C=N/C(C)OCC  +0.67  4.69